Computed activation energies (gas phase, no zero-point energy; relative to separate molecules; closed-shell steps only; from a machine-learned potential)

{"reactant": "C=NC(C)=C=O", "reactions_kj_mol": [{"product": "CC1=NCC1=O", "barrier": 101, "error": 2, "type": "ring closure (ring of 4)"}, {"product": "CC12CN1C2=O", "barrier": 207, "error": 2}, {"product": "C=[N+]=C=C(C)[O-]", "barrier": 220, "error": 2, "type": "[1,2] shift of a group"}, {"product": "C#N.CC#CO", "barrier": 248, "error": 2, "type": "loss of hydrogen cyanide"}]}

---

{"reactant": "C=C1[C@H](Cl)[C@H]1Cl", "reactions_kj_mol": [{"product": "C=C(Cl)/C=C/Cl", "barrier": 213, "error": 9}, {"product": "ClCC1=CC1Cl", "barrier": 268, "error": 2, "type": "[1,3] shift of a group"}, {"product": "Cl[C@@H]1[C@H]2C[C@@]12Cl", "barrier": 303, "error": 9}, {"product": "C=C1C=C1Cl.Cl", "barrier": 310, "error": 9, "type": "loss of hydrogen chloride"}]}

---

{"reactant": "C=NC(S)/C(C#N)=C(/C)F", "reactions_kj_mol": [{"product": "C=[NH+]C([S-])/C(C#N)=C(/C)F", "barrier": 146, "error": 3, "type": "[1,3] hydrogen shift"}, {"product": "C#N.CC(F)/C(C#N)=C/S", "barrier": 195, "error": 3, "type": "loss of hydrogen cyanide"}, {"product": "CC(F)=C=C=NC/N=C\\S", "barrier": 232, "error": 3, "type": "[3,3] sigmatropic shift"}, {"product": "C=NC1SC(=N)/C1=C(\\C)F", "barrier": 255, "error": 3}, {"product": "C=NC=S.CC(F)=C=C=N", "barrier": 258, "error": 3}, {"product": "C=C(F)[C@]1(C#N)[C@@H](S)N1C", "barrier": 266, "error": 3}, {"product": "C=N/C=C(/C#N)C(=C)F.S", "barrier": 281, "error": 3, "type": "loss of hydrogen sulfide"}]}

---

{"reactant": "CC[C@](C)(O)[C@](C)(CO)OC", "reactions_kj_mol": [{"product": "C=C(CO)C(C)(O)CC.CO", "barrier": 291, "error": 2, "type": "loss of methanol"}, {"product": "C/C=C(\\C)C(C)(CO)OC.O", "barrier": 301, "error": 2, "type": "loss of water"}, {"product": "C/C=C(/C)C(C)(CO)OC.O", "barrier": 311, "error": 2, "type": "loss of water"}, {"product": "CC.COC(C)(CO)C(C)=O", "barrier": 367, "error": 2, "type": "loss of ethane"}, {"product": "CCC(C)=O.COC(C)CO", "barrier": 377, "error": 2}, {"product": "CCC(O)(CC)C(C)(O)CO", "barrier": 474, "error": 9}]}

---

{"reactant": "CN(COC(=O)F)NS", "reactions_kj_mol": [{"product": "C[NH+](COC(=O)F)N[S-]", "barrier": 148, "error": 3, "type": "[1,3] hydrogen shift"}, {"product": "CN1COC(=O)N1S.F", "barrier": 162, "error": 3, "type": "loss of hydrogen fluoride"}, {"product": "CN(CO)N(S)C(=O)F", "barrier": 256, "error": 3}, {"product": "C/N=C/OC(=O)F.NS", "barrier": 313, "error": 3}]}

---

{"reactant": "N=C1[C@H](F)O[C@@]1(Cl)C(=O)Cl", "reactions_kj_mol": [{"product": "N#CC(F)O/C(Cl)=C(\\O)Cl", "barrier": 210, "error": 3}, {"product": "N=C1[C@H](F)O[C@@]2(Cl)O[C@@]12Cl", "barrier": 238, "error": 3}, {"product": "N=C(C(=O)C(=O)Cl)C(F)Cl", "barrier": 254, "error": 3}, {"product": "N=C=C(F)O/C(Cl)=C(\\O)Cl", "barrier": 315, "error": 3}, {"product": "N#C[C@H](F)O[C@@H](Cl)C(=O)Cl", "barrier": 327, "error": 3}, {"product": "N=C1C(=O)C(Cl)(Cl)OC1F", "barrier": 354, "error": 3}]}

---

{"reactant": "CC(=O)P(O)O.COCC#N", "reactions_kj_mol": [{"product": "C=C(OC(=N)COC)P(O)O", "barrier": 150, "error": 3, "type": "addition"}, {"product": "COC=C=NC(C)(O)P(O)O", "barrier": 159, "error": 3, "type": "addition"}, {"product": "COCC(=N)OP(O)C(C)=O", "barrier": 220, "error": 3, "type": "addition"}]}

---

{"reactant": "C=C(CO)C(=O)ON", "reactions_kj_mol": [{"product": "C=C1COC1(O)ON", "barrier": 249, "error": 2}, {"product": "C=C1COC1=O.NO", "barrier": 269, "error": 2}, {"product": "C=C=C(O)ON.C=O", "barrier": 281, "error": 2, "type": "loss of formaldehyde"}, {"product": "C=C(CO)C1(O)NO1", "barrier": 287, "error": 2}, {"product": "C=CC(=O)ON.C=O", "barrier": 397, "error": 2, "type": "loss of formaldehyde"}]}

---

{"reactant": "CN1CC(C)(C)C(Cl)=C1Cl", "reactions_kj_mol": [{"product": "C[N+]1=CC(C)(C)C(Cl)[C-]1Cl", "barrier": 249, "error": 3, "type": "hydrogen shift"}, {"product": "C/N=C(/Cl)C1(Cl)CC1(C)C", "barrier": 340, "error": 3, "type": "[1,3] shift of a group"}, {"product": "CN1C=C(Cl)C(C)(C)C1Cl", "barrier": 390, "error": 9}, {"product": "C=NCC(C)(C)/C(Cl)=C/Cl", "barrier": 395, "error": 9}, {"product": "CC.CC1=C(Cl)C(Cl)=NC1", "barrier": 446, "error": 9, "type": "loss of ethane"}]}

---

{"reactant": "CCN(C#C/N=N\\C)CO", "reactions_kj_mol": [{"product": "C=O.CCN=C=C/N=N\\C", "barrier": 156, "error": 3, "type": "loss of formaldehyde"}]}

---

{"reactant": "NOCC1=NSSC=C1Cl", "reactions_kj_mol": [{"product": "[NH-]OCC1=[NH+]SSC=C1Cl", "barrier": 146, "error": 9, "type": "[1,5] hydrogen shift"}, {"product": "ClC12CSSN=C1CON2", "barrier": 226, "error": 3}, {"product": "NO/C=C(N=S)/C(Cl)=C\\S", "barrier": 321, "error": 3}]}

---

{"reactant": "C[Si]12BN1N2.O=C1CC=C1F", "reactions_kj_mol": [{"product": "C[Si@]12NN1BO[C@@]13C[C@@H]1[C@]32F", "barrier": 65, "error": 4}]}